Calculated start, saddle point and product (gas phase, electronic energies; ±0.7 kcal/mol)

C=C[O-].O=C(F)Cc1ccco1 → C=CO.[O-]/C(F)=C\c1ccco1 (hydrogen transfer between molecules)

Reactant (Å):
C 0.88 -0.39 0.10
C 0.77 -0.52 1.57
O -0.18 -0.76 2.25
F 1.97 -0.31 2.17
C -0.14 -1.18 -0.63
C -1.49 -1.29 -0.55
C -1.88 -2.21 -1.58
C -0.74 -2.59 -2.20
O 0.33 -1.97 -1.64
H 1.88 -0.67 -0.22
H 0.76 0.71 -0.16
H -2.11 -0.77 0.15
H -2.88 -2.54 -1.82
H -0.53 -3.24 -3.03
C 0.33 2.90 1.58
C 0.86 3.02 0.33
O 0.63 2.30 -0.71
H 0.65 3.57 2.36
H -0.42 2.15 1.81
H 1.59 3.84 0.21

Transition state (Å), 1.1 kcal/mol above it:
C 0.80 -0.47 0.18
C 0.61 -0.61 1.61
O -0.39 -0.77 2.25
F 1.79 -0.46 2.29
C -0.19 -1.18 -0.65
C -1.54 -1.25 -0.65
C -1.91 -2.11 -1.74
C -0.75 -2.48 -2.33
O 0.32 -1.93 -1.68
H 1.82 -0.71 -0.11
H 0.68 0.78 -0.08
H -2.19 -0.75 0.05
H -2.90 -2.39 -2.05
H -0.51 -3.10 -3.17
C 0.64 2.90 1.71
C 0.88 2.94 0.37
O 0.58 2.05 -0.53
H 0.99 3.71 2.33
H 0.12 2.07 2.17
H 1.40 3.83 -0.00

Product (Å), at -12.6 kcal/mol:
C 1.16 -0.99 0.60
C 0.97 -0.61 1.93
O -0.03 -0.33 2.56
F 2.19 -0.50 2.61
C 0.03 -1.29 -0.22
C -1.33 -1.20 -0.07
C -1.91 -1.64 -1.30
C -0.89 -1.98 -2.12
O 0.31 -1.77 -1.48
H 2.14 -1.29 0.27
H 1.43 0.88 -0.16
H -1.83 -0.85 0.82
H -2.96 -1.70 -1.55
H -0.83 -2.35 -3.12
C -0.19 2.57 0.71
C 0.73 2.67 -0.25
O 1.59 1.72 -0.66
H -0.81 3.43 0.92
H -0.35 1.67 1.29
H 0.87 3.59 -0.80

Changing bonds at start, saddle and product (Å; atoms numbered as listed): C1–H11 1.14, 1.28, 2.04; H11–O17 1.68, 1.35, 0.98


OC(S)Cl → Cl.O=CS (loss of hydrogen chloride)

Reactant (Å):
C -0.23 -0.26 -0.15
O 0.26 0.98 -0.52
Cl -1.50 -0.06 1.12
S 1.10 -1.33 0.36
H -0.74 -0.77 -0.97
H -0.48 1.55 -0.72
H 1.54 -0.49 1.31

Transition state (Å), 25.0 kcal/mol above it:
C 0.08 -0.33 -0.28
O 0.24 0.94 -0.28
Cl -2.18 0.27 0.76
S 1.28 -1.35 0.33
H -0.74 -0.80 -0.82
H -0.71 1.27 -0.19
H 1.98 -0.37 0.91

Product (Å), at -5.2 kcal/mol:
C 0.32 -0.50 0.00
O 0.25 0.68 0.28
Cl -2.84 1.20 -0.03
S 1.79 -1.45 -0.02
H -0.57 -1.10 -0.26
H -1.56 1.20 0.15
H 2.57 -0.42 0.33

Changing bonds at start, saddle and product (Å; atoms numbered as listed): C1–Cl3 1.81, 2.55, 3.59; O2–H6 0.96, 1.01, 1.89; Cl3–H6 2.65, 2.01, 1.29


CC(=O)CC1CCCN1O → CC(=O)CC1=NCCC1.O (loss of water)

Reactant (Å):
C 2.39 2.26 -1.30
C 1.89 1.00 -0.63
O 2.59 0.02 -0.50
C 0.46 1.04 -0.13
C -0.03 -0.28 0.41
C -0.16 -1.40 -0.63
C -1.40 -2.21 -0.18
C -1.83 -1.54 1.12
N -1.41 -0.16 0.90
O -1.36 0.51 2.17
H 3.42 2.12 -1.62
H 1.76 2.50 -2.15
H 2.32 3.10 -0.61
H 0.39 1.81 0.64
H -0.19 1.37 -0.95
H 0.61 -0.60 1.23
H -0.30 -0.98 -1.62
H 0.75 -1.99 -0.65
H -2.19 -2.13 -0.93
H -1.18 -3.27 -0.04
H -2.90 -1.59 1.31
H -1.29 -1.96 1.98
H -2.01 1.20 2.08

Transition state (Å), 61.6 kcal/mol above it:
C 2.20 2.44 -1.33
C 1.68 1.16 -0.73
O 2.41 0.22 -0.47
C 0.20 1.10 -0.45
C -0.23 -0.18 0.23
C -0.14 -1.51 -0.53
C -1.54 -2.11 -0.33
C -2.00 -1.44 0.97
N -1.42 -0.09 0.92
O -0.14 -0.12 2.61
H 3.24 2.32 -1.61
H 1.61 2.73 -2.19
H 2.11 3.24 -0.59
H -0.07 1.95 0.18
H -0.33 1.24 -1.39
H 0.44 -0.25 1.23
H 0.11 -1.35 -1.58
H 0.64 -2.15 -0.11
H -2.20 -1.81 -1.15
H -1.54 -3.19 -0.27
H -3.08 -1.36 1.08
H -1.58 -1.95 1.83
H -0.04 -0.05 3.57

Product (Å), at -35.2 kcal/mol:
C 2.14 2.68 -0.58
C 1.37 1.44 -0.21
O 1.86 0.57 0.48
C -0.05 1.36 -0.73
C -0.77 0.12 -0.30
C -0.52 -1.23 -0.93
C -1.62 -2.07 -0.28
C -2.09 -1.21 0.91
N -1.61 0.16 0.65
O 0.98 -1.84 1.85
H 3.17 2.59 -0.25
H 2.10 2.85 -1.66
H 1.68 3.54 -0.10
H -0.59 2.24 -0.37
H -0.01 1.44 -1.82
H 1.28 -1.00 1.48
H -0.58 -1.19 -2.01
H 0.48 -1.58 -0.67
H -2.44 -2.23 -0.98
H -1.26 -3.05 0.04
H -3.17 -1.19 1.04
H -1.63 -1.54 1.84
H 1.63 -2.06 2.52

Changing bonds at start, saddle and product (Å; atoms numbered as listed): C5–H16 1.10, 1.21, 2.93; N9–O10 1.44, 2.11, 3.47; O10–H16 2.45, 1.50, 0.97